Isomers, calculated energies in kcal/mol (electronic energies, gas phase; best shapes found; machine-learned potential, ±0.5 kcal/mol)

C[Si](C)(Cl)CC#N < C=C=N[Si](C)(C)Cl < C[Si](C)(Cl)C=C=N
0.0, 10.2, 21.5